Loss of ammonia: 6 computed examples (gas phase, no zero-point energy; products apart; closed-shell steps only)

barrier, reaction energy in kcal/mol
CNPN | CN=P.N | 51.2 ± 0.3 | 35.8 ± 0.3
CC1(N)C=C1O | CC1=CC1=O.N | 34.4 ± 0.4 | -3.7 ± 0.4
CC[C@@]1(C)[C@@H](C)CN1N | CC[C@]1(C)N=C[C@@H]1C.N | 76.6 ± 0.6 | -7.9 ± 0.6
C#CCC(N)SCN | C#C/C=C/SCN.N | 62.3 ± 0.6 | 12.3 ± 0.6
CC(C)C(N)(O)SC(=O)O | CC(C)C(=O)SC(=O)O.N | 40.4 ± 0.7 | 9.8 ± 0.7
CCNC/C(=N\N)C(C)N | C/C=C(/CNCC)N=N.N | 75.8 ± 0.7 | 22.7 ± 0.7